Computed reactions and their energies (gas phase, electronic energies; reactants and products apart; closed-shell steps only)

# C[C@@]12NC[C@]1(Cl)[C@H](C(=O)S)O2
1. CC1=C(Cl)CN1.O=CC(=O)S; ΔE = 20.3 ± 0.8 kcal/mol
2. C[C@@]12NC[C@]1(Cl)[C@H](C(O)=S)O2; ΔE = 3.9 ± 0.8 kcal/mol
3. C=C1NC[C@]1(Cl)[C@@H](O)C(=O)S; ΔE = -2.3 ± 0.8 kcal/mol
4. CC1(O/C=C(\O)S)NC=C1Cl; ΔE = 23.3 ± 0.8 kcal/mol

# NOCOC1(S)CN=C1S
1. C=N/C(S)=C(\S)OCON; ΔE = 2.8 ± 0.7 kcal/mol
2. NOCOC1(S)CNC1=S; ΔE = -11.4 ± 0.7 kcal/mol
3. NOCOC(S)CN=C=S; ΔE = -22.3 ± 0.7 kcal/mol

# CN1CC=CS1
1. C=NCCC=S; ΔE = 3.5 ± 0.4 kcal/mol

# BN/C=C(/CC#C)C(=N)CC
1. B/N=C/C(CC#C)=C(\N)CC; ΔE = 14.4 ± 0.8 kcal/mol

# CC1=NCC1O.S=NC1C[SiH2]1
1. CC12C(O)CN1/S2=N/C1C[SiH2]1; ΔE = 10.7 ± 0.8 kcal/mol
2. C[C@@]1(SN[C@H]2C[SiH2]2)N=C[C@H]1O; ΔE = -26.5 ± 0.8 kcal/mol

# CCN(OC)C(C)S
1. CC[NH+](OC)C(C)[S-]; ΔE = 22.8 ± 0.6 kcal/mol
2. C=CN(CC)OC.S; ΔE = 21.7 ± 0.6 kcal/mol
3. CCN(S)C(C)OC; ΔE = -22.1 ± 0.6 kcal/mol
4. CC/N=C(/C)S.CO; ΔE = -23.0 ± 0.6 kcal/mol
5. C/C=N\C(C)S.CO; ΔE = -15.2 ± 0.6 kcal/mol
6. CC=S.CCNOC; ΔE = 23.0 ± 0.6 kcal/mol

# C/C=C1\OC=C(O)C1O
1. CCC1OC=C(O)C1=O; ΔE = -20.4 ± 0.4 kcal/mol
2. C/C=C1\OCC(=O)C1O; ΔE = -8.9 ± 0.4 kcal/mol
3. C/C=C1\OC[C@@]2(O)O[C@@H]12; ΔE = 6.7 ± 0.4 kcal/mol
4. C=C[C@@]12OC[C@]1(O)[C@@H]2O; ΔE = 35.6 ± 0.4 kcal/mol
5. C=C[C@@]12OC[C@]1(O)[C@H]2O; ΔE = 37.3 ± 0.5 kcal/mol
6. C/C=C\C(O)=C(\O)C=O; ΔE = -14.1 ± 0.4 kcal/mol

# C=CC(CN)(NN)OC
1. C=C/C(CN)=N\N.CO; ΔE = 7.4 ± 0.6 kcal/mol
2. C=CC(=O)CN.CNN; ΔE = 5.1 ± 0.6 kcal/mol
3. C=[C-]C(CN)([NH2+]N)OC; ΔE = 67.3 ± 0.6 kcal/mol